Loss of carbon dioxide, calculated reaction energy and barrier (electronic energies, gas phase; reactants and products apart; closed-shell steps only; machine-learned potential, ±0.6 kcal/mol)

reaction energy, barrier in kcal/mol
C=C(C(C)C)C(F)C(=O)O → C/C(=C\F)C(C)C.O=C=O: -10, 42
O=C(O)C1CN1 → C1CN1.O=C=O: -1, 79
C=C(C(C)C)C(F)C(=O)O → C/C(=C/F)C(C)C.O=C=O: -10, 40
O=C(O)CC1CN1 → CC1CN1.O=C=O: -5, 78
NN.O=C(O)C1CN1 → C1CN1.NN.O=C=O: -1, 47
C=C(C(C)C)C(F)C(=O)O → C=C(CF)C(C)C.O=C=O: -8, 77